Lowest calculated barriers found (electronic energies, gas phase; closed-shell steps only)

reaction, barrier, reaction energy (kJ/mol)
C=C[C@@H]1C=NO[C@@]1(N)C=O>>C/C=C/C=N\OC(=N)C=O,202 ± 3,+14 ± 3
C=C[C@@H]1C=NO[C@@]1(N)C=O>>C/C=C\C=N/OC(=N)C=O,208 ± 3,+21 ± 3
C=C[C@@H]1C=NO[C@@]1(N)C=O>>C=C[C@H]1C(N)=CO[C@H]1N=O,222 ± 9,+118 ± 3
C=C[C@@H]1C=NO[C@@]1(N)C=O>>C=CC(CN=O)C(=N)C=O,241 ± 3,+102 ± 3
C=C[C@@H]1C=NO[C@@]1(N)C=O>>O=C[C@@]12NCC[C@@H]1C=NO2,253 ± 3,-62 ± 3
C=C[C@@H]1C=NO[C@@]1(N)C=O>>C=C/C(=C/N=O)C(N)C=O,264 ± 3,+107 ± 9